Isomers, calculated energies in kcal/mol (gas phase, no zero-point energy; best shapes found; from a machine-learned potential, ±0.6 kcal/mol)

CC(CNC(=N)CF)=C1CC1 < C=NC(N)(CF)C(C)=C1CC1 < C[C@@]1(C2=CC2)CN[C@@]1(N)CF
0.0, 13.1, 29.1

C[C@@]1(F)OCCN[C@@H]1O < C=CN[C@H](O)[C@@](C)(O)F < CC(F)(C=O)OCCN < C/C(F)=C(\O)NCCO < C=C(F)C(O)NCCO
0.0, 5.9, 14.8, 22.6, 25.7